Calculated reaction path (electronic energies, gas phase; machine-learned potential, ±3 kJ/mol)

FC1CNCC(=S)O1 → F[C@H]1CN2C[C@]2(S)O1

14
reactant, positions in Å
F -1.6 1.4 -1.6
C -0.8 0.5 -1.0
C 0.5 1.0 -0.7
N 1.3 0.2 0.3
C 0.6 -1.0 0.6
C -0.9 -0.8 1.0
S -1.6 -1.4 2.3
O -1.5 0.1 0.2
H -0.8 -0.4 -1.7
H 1.1 1.1 -1.6
H 0.4 2.0 -0.3
H 1.4 0.7 1.1
H 1.1 -1.6 1.4
H 0.6 -1.7 -0.3

14
transition state, 230 kJ/mol above the reactant
F -1.7 1.6 -1.4
C -0.9 0.5 -1.1
C 0.5 1.0 -0.6
N 0.7 0.2 0.6
C 0.6 -1.3 0.4
C -0.6 -0.6 0.8
S -0.8 -0.4 2.6
O -1.5 -0.3 -0.1
H -0.8 -0.1 -2.1
H 1.3 0.9 -1.3
H 0.3 2.0 -0.2
H 0.5 0.3 1.8
H 1.2 -1.9 1.1
H 0.7 -1.6 -0.7

14
product, 70 kJ/mol relative to the reactant
F -1.4 1.9 -0.5
C -0.9 0.7 -1.0
C 0.6 0.8 -0.9
N 0.9 0.1 0.4
C 0.9 -1.3 0.4
C -0.3 -0.6 0.8
S -0.9 -0.6 2.4
O -1.3 -0.4 -0.2
H -1.3 0.6 -2.0
H 1.1 0.2 -1.7
H 1.0 1.8 -0.9
H -1.3 0.7 2.4
H 1.5 -1.8 1.1
H 0.8 -1.8 -0.6

Changing bonds at start, saddle and product (Å; atoms numbered as listed): N4–H12 1.01, 1.28, 3.09; N4–C6 2.45, 1.52, 1.45; S7–H12 3.80, 1.71, 1.34


CC(CCCl)OC(=O)CC#N → C=CCCCl.N#CCC(=O)O

21
reactant, positions in Å
C -1.2 2.3 -1.0
C -0.8 0.9 -1.3
O -1.1 0.3 -2.2
O 0.1 0.5 -0.3
C 0.5 -0.9 -0.3
C 1.7 -1.0 -1.2
C 0.8 -1.2 1.1
C -1.4 2.7 0.4
N -1.6 2.9 1.5
C -0.3 -1.1 2.1
Cl -1.7 -2.2 1.6
H -0.4 3.0 -1.5
H -2.1 2.5 -1.6
H -0.3 -1.5 -0.7
H 1.4 -0.7 -2.3
H 2.5 -0.3 -0.9
H 2.1 -2.0 -1.2
H 1.6 -0.6 1.5
H 1.2 -2.3 1.1
H -0.7 -0.1 2.0
H -0.1 -1.3 3.1

21
transition state, 209 kJ/mol above the reactant
C -1.0 2.6 -1.1
C -0.4 1.1 -1.2
O 0.3 0.9 -2.2
O -0.8 0.3 -0.3
C 0.4 -1.5 -0.2
C 1.2 -1.5 -1.4
C 0.9 -1.2 1.1
C -1.3 2.9 0.3
N -1.6 3.2 1.4
C -0.2 -1.0 2.2
Cl -1.2 -2.5 2.4
H -0.2 3.2 -1.5
H -1.9 2.6 -1.7
H -0.6 -2.0 -0.3
H 0.8 -0.3 -1.9
H 2.3 -1.3 -1.2
H 0.9 -2.1 -2.2
H 1.5 -0.3 1.1
H 1.5 -2.1 1.4
H -0.8 -0.2 2.0
H 0.3 -0.9 3.2

21
product, 64 kJ/mol relative to the reactant
C -1.1 3.0 -0.9
C -0.5 1.7 -0.5
O -0.5 0.9 -1.6
O 0.0 1.4 0.5
C 0.8 -2.1 -0.4
C 1.6 -1.5 -1.4
C 1.0 -1.9 1.0
C -1.4 3.8 0.3
N -1.6 4.4 1.2
C -0.3 -1.6 1.8
Cl -1.4 -3.0 1.7
H -0.4 3.6 -1.5
H -2.0 2.8 -1.4
H 0.1 -2.8 -0.8
H -0.1 0.0 -1.4
H 2.3 -0.8 -1.1
H 1.4 -1.7 -2.4
H 1.7 -1.1 1.2
H 1.5 -2.8 1.4
H -0.8 -0.8 1.4
H -0.1 -1.5 2.8

Changing bonds at start, saddle and product (Å; atoms numbered as listed): O4–C5 1.45, 2.12, 3.69; C6–H15 1.09, 1.27, 2.20; O3–H15 2.69, 1.37, 0.98